Computed activation energies (electronic energies, gas phase; closed-shell steps only; from a machine-learned potential)

Start: CO[C@@H]1C[C@@]1(C)[C@@H](C)O

| product | barrier (kJ/mol) | kind |
|---|---|---|
| C=C[C@]1(C)C[C@H]1OC.O | 295 ± 2 | loss of water |
| C=C([C@@H](C)O)[C@@H](C)OC | 308 ± 2 |  |
| CO[C@@H]1C[C@@H](C)[C@@H](C)O1 | 318 ± 2 |  |

Start: C=C(F)C(C)(F)C(=S)CC

| product | barrier (kJ/mol) | kind |
|---|---|---|
| C[C@@H]1C(=S)[C@](C)(F)[C@]1(C)F | 256 ± 9 |  |
| C=C(F)C(C)(F)/C(S)=C/C | 261 ± 3 | [1,3] hydrogen shift |
| C=C(F)C(=C)C(=S)CC.F | 275 ± 3 | loss of hydrogen fluoride |
| C=C.C=C(F)C(C)(F)C=S | 280 ± 9 | loss of ethylene |
| C/C(F)=C(/C)F.CC=C=S | 283 ± 3 |  |
| C/C=C1/SC[C@@H](F)[C@]1(C)F | 292 ± 9 |  |
| C#CF.CC/C(S)=C(/C)F | 326 ± 3 |  |
| C#CC(C)(F)C(=S)CC.F | 333 ± 3 | loss of hydrogen fluoride |

Start: CCC(O)SC(F)F

| product | barrier (kJ/mol) | kind |
|---|---|---|
| CCC=O.FC(F)S | 187 ± 2 |  |
| C/C=C\SC(F)F.O | 295 ± 2 | loss of water |
| CC.O=CSC(F)F | 373 ± 2 | loss of ethane |